Partners for C=C/C=C/C#N: lowest calculated barriers found (electronic energies, gas phase; relative to separate molecules; from a machine-learned potential, ±2 kJ/mol)

- methylborane → CBCC/C=C/C#N (barrier -6 kJ/mol, reaction energy -127 kJ/mol)
- ozone → N#C/C=C/C1COOO1 (barrier 20 kJ/mol, reaction energy -208 kJ/mol)
- hydroxyborane → CC(BO)/C=C/C#N (barrier 76 kJ/mol, reaction energy -129 kJ/mol)
- formic acid → N#C[C@H]1C=CCO[C@H]1O (barrier 156 kJ/mol, reaction energy -22 kJ/mol)
- water → N#CC/C=C\CO (barrier 218 kJ/mol, reaction energy -17 kJ/mol)